Isomers by computed energy, kcal/mol (electronic energies, gas phase; best shapes found; machine-learned potential)

CCP1CC=C(F)C1=S  0
CCP1C(=S)[C@@]2(F)C[C@@H]12  30 ± 1
C/C=P/[C@@H]1C[C@]1(F)C=S  38 ± 1
CC/P=C/CC(F)=C=S  42 ± 1
CC[P+]1=CCC(F)=C1[S-]  47 ± 2

---

CCSC(N)=O  0
CCNC(O)=S  6 ± 1
CCSC(=N)O  16 ± 1
NC1(O)CCS1  25 ± 1